Lowest calculated barriers found (gas phase, electronic energies; reactants and products apart; closed-shell steps only)

Reactant: CC(=C=O)SS.OCOCS
Product: CC(SS)C(=O)SCOCO
Barrier: 33.9 ± 0.8 kcal/mol
Reaction energy: -31.8 ± 0.8 kcal/mol

Reactant: CC(=C=O)SS.OCOCS
Product: CC(SS)C(=O)OCOCS
Barrier: 39.5 ± 0.8 kcal/mol
Reaction energy: -36.9 ± 0.8 kcal/mol

Reactant: CC(=C=O)SS.OCOCS
Product: CC([C]O)(SS)SCOCO
Barrier: 49.9 ± 0.8 kcal/mol
Reaction energy: +30.4 ± 0.8 kcal/mol

Reactant: CCCC(C)/C(C)=C(/C)OC
Product: C/C=C(\C)C(C)OC.C=CC
Barrier: 60.6 ± 0.4 kcal/mol
Reaction energy: +22.4 ± 0.5 kcal/mol

Reactant: CNCSC(C)(C)NC
Product: CN=C(C)C.CNCS
Barrier: 36.0 ± 0.6 kcal/mol
Reaction energy: +14.2 ± 0.6 kcal/mol

Reactant: CNCSC(C)(C)NC
Product: C=C(C)NC.CNCS
Barrier: 37.1 ± 0.6 kcal/mol
Reaction energy: +16.6 ± 0.6 kcal/mol

Reactant: CNCSC(C)(C)NC
Product: CNC[NH+](C)C(C)(C)[S-]
Barrier: 46.4 ± 0.6 kcal/mol
Reaction energy: +18.2 ± 0.6 kcal/mol

Reactant: C[C@@]12OCON1C[C@H](O)O2
Product: CC1(O)OCON1CC=O
Barrier: 49.6 ± 0.7 kcal/mol
Reaction energy: +9.3 ± 0.7 kcal/mol

Reactant: C[C@@]12OCON1C[C@H](O)O2
Product: C=C1OCON1CC(O)O
Barrier: 54.5 ± 0.7 kcal/mol
Reaction energy: +18.6 ± 0.7 kcal/mol

Reactant: C[C@@]12OCON1C[C@H](O)O2
Product: C[C@@]1(OCO)N=C[C@H](O)O1
Barrier: 58.0 ± 0.7 kcal/mol
Reaction energy: -32.1 ± 0.7 kcal/mol

Reactant: C[C@@]12OCON1C[C@H](O)O2
Product: CC12OC=CN1OCO2.O
Barrier: 69.2 ± 0.7 kcal/mol
Reaction energy: +18.0 ± 0.7 kcal/mol

Reactant: C[C@@]12OCON1C[C@H](O)O2
Product: CN1OCOC1(C)OC=O
Barrier: 87.6 ± 0.7 kcal/mol
Reaction energy: +2.2 ± 0.7 kcal/mol

Reactant: CN(C)C1(C)CC=CC1=O
Product: C=C/C=C(/[O-])C(C)=[N+](C)C
Barrier: 40.9 ± 0.7 kcal/mol
Reaction energy: +37.1 ± 0.7 kcal/mol

Reactant: CN(C)C1(C)CC=CC1=O
Product: CN(C)[C@@]1(C)C(=O)[C@H]2C[C@H]21
Barrier: 73.7 ± 2.1 kcal/mol
Reaction energy: +27.4 ± 0.7 kcal/mol

Reactant: CN(C)C1(C)CC=CC1=O
Product: CN(C)C1(C)CC=C=C1O
Barrier: 80.6 ± 0.7 kcal/mol
Reaction energy: +63.8 ± 0.7 kcal/mol

Reactant: CN(C)C1(C)CC=CC1=O
Product: CN(C)C1(C)C=CC=C1O
Barrier: 101.5 ± 0.7 kcal/mol
Reaction energy: +11.4 ± 0.7 kcal/mol

Reactant: O=C1C(=S)C1NO
Product: O=C1S/C1=C/NO
Barrier: 2.7 ± 0.5 kcal/mol
Reaction energy: -31.9 ± 0.5 kcal/mol

Reactant: O=C1C(=S)C1NO
Product: [O-]/C(C#[S+])=C\NO
Barrier: 5.0 ± 0.5 kcal/mol
Reaction energy: -11.7 ± 0.6 kcal/mol

Reactant: C[C@@H]1CC[C@@]1(C)C(C)(C)Cl
Product: C=C(C)C(C)(C)Cl.C=CC
Barrier: 64.6 ± 2.1 kcal/mol
Reaction energy: +21.6 ± 0.7 kcal/mol

Reactant: C[C@@H]1CC[C@@]1(C)C(C)(C)Cl
Product: C=CCCC(C)C(C)(C)Cl
Barrier: 92.8 ± 0.7 kcal/mol
Reaction energy: +0.2 ± 0.7 kcal/mol

Reactant: C[C@@H]1CC[C@@]1(C)C(C)(C)Cl
Product: C=C1CCC1C.CC(C)Cl
Barrier: 110.2 ± 0.7 kcal/mol
Reaction energy: +26.8 ± 0.7 kcal/mol

Reactant: C=C=CC(=O)C(=N)C=C
Product: C=CC1=[NH+]C(=C)C=C1[O-]
Barrier: 17.7 ± 0.6 kcal/mol
Reaction energy: -16.2 ± 2.1 kcal/mol

Reactant: C=C=CC(=O)C(=N)C=C
Product: C#C/C=C(\O)C(=N)C=C
Barrier: 42.6 ± 0.7 kcal/mol
Reaction energy: +5.8 ± 0.6 kcal/mol

Reactant: C=C=CC(=O)C(=N)C=C
Product: C#C/C=C(/[O-])C(=[NH2+])C=C
Barrier: 43.3 ± 0.7 kcal/mol
Reaction energy: +18.7 ± 0.7 kcal/mol

Reactant: C=C=CC(=O)C(=N)C=C
Product: N=C1CCCC#CC1=O
Barrier: 77.8 ± 0.6 kcal/mol
Reaction energy: +5.8 ± 0.7 kcal/mol

Reactant: C=C(C)C/[O+]=C/CCO
Product: C[C+]1COC(CCO)C1
Barrier: 21.4 ± 0.4 kcal/mol
Reaction energy: +4.7 ± 0.4 kcal/mol

Reactant: C=C(C)C/[O+]=C/CCO
Product: C=C(C)/C=[O+]/CCCO
Barrier: 44.5 ± 0.4 kcal/mol
Reaction energy: -8.5 ± 0.4 kcal/mol

Reactant: C/C=N\C/C(=C/S)CC
Product: C/C=N\CC(C=S)CC
Barrier: 49.0 ± 0.7 kcal/mol
Reaction energy: +0.6 ± 0.6 kcal/mol

Reactant: C/C=N\C/C(=C/S)CC
Product: C.C=C(C=S)C/N=C\C
Barrier: 66.0 ± 0.6 kcal/mol
Reaction energy: +15.4 ± 0.7 kcal/mol

Reactant: C#C/C(C)=C\N.C/C=C\C(=N)S
Product: C#CC(=C)[C@@H](N)[C@H](CC)C(=N)S
Barrier: 33.7 ± 0.9 kcal/mol
Reaction energy: -17.1 ± 0.8 kcal/mol

Reactant: C#C/C(C)=C\N.C/C=C\C(=N)S
Product: C#C[C@@H](C)[C@@H](N)[C@@H](C=C)C(=N)S
Barrier: 38.1 ± 0.9 kcal/mol
Reaction energy: -13.2 ± 0.8 kcal/mol

Reactant: CPN(C)C=O.O=C=NC(=O)O
Product: CPN(C)C(=O)OC#N.O=CO
Barrier: 75.0 ± 0.8 kcal/mol
Reaction energy: +22.9 ± 0.8 kcal/mol